Computed reactions, easiest found (gas phase, no zero-point energy; relative to separate molecules; products apart, ions in contact; closed-shell steps only)

From C/C(N)=C\C=N.C/N=C(/P)CN

| product | reaction energy (kJ/mol) | barrier (kJ/mol) | kind |
|---|---|---|---|
| C/C(N)=C\C=[NH2+].C/N=C(/[PH-])CN | 54 ± 4 | 61 ± 4 | hydrogen transfer between molecules |
| C=NC(P)(CN)NC/C=C(\C)N | -33 ± 4 | 136 ± 4 | addition |

* * *

From C#CC(CN)=C1CCCC1

| product | reaction energy (kJ/mol) | barrier (kJ/mol) | kind |
|---|---|---|---|
| C=C=C=C1CCCC1.C=N | 135 ± 3 | 240 ± 3 |  |
| C#C[C@@]1(CN)[C@H]2CCC[C@H]21 | 42 ± 3 | 297 ± 9 |  |
| C#CC=C1CCCC1.C=N | 99 ± 3 | 425 ± 3 |  |

* * *

From C#CC[C@H]1N[C@H]1C(=O)OC

| product | reaction energy (kJ/mol) | barrier (kJ/mol) | kind |
|---|---|---|---|
| C#CC/C=[NH+]/C=C(\[O-])OC | 42 ± 3 | 165 ± 3 | ring opening |
| C#CC/C=[NH+]/C=C(/[O-])OC | 57 ± 3 | 180 ± 3 | ring opening |
| C=C=CC(C=N)C(=O)OC | -51 ± 3 | 247 ± 3 |  |
| C=C=C.COC(=O)C1C=N1 | 138 ± 3 | 251 ± 3 |  |
| C#CC/C=N/C=C(\O)OC | 40 ± 3 | 259 ± 3 |  |
| C#CCC(=N)CC(=O)OC | -68 ± 3 | 267 ± 9 |  |

* * *

From C=C=C=C(N)/C(CC)=C(\F)Cl

| product | reaction energy (kJ/mol) | barrier (kJ/mol) | kind |
|---|---|---|---|
| C=C=C1C(N)=C(CC)C1(F)Cl | -36 ± 3 | 140 ± 3 | ring closure (ring of 4) |
| CCC1=C(N)C#CCC1(F)Cl | 42 ± 3 | 174 ± 3 | ring closure (ring of 6) |

* * *

From C#CC(=O)CF.N#CC(=S)SN

| product | reaction energy (kJ/mol) | barrier (kJ/mol) | kind |
|---|---|---|---|
| NSC1=C=NC(C(=O)CF)=CS1 | -34 ± 4 | 114 ± 4 | [4+2] cycloaddition |
| NSC1=C=NC=C(C(=O)CF)S1 | -27 ± 4 | 128 ± 4 | [4+2] cycloaddition |
| N#CC(=S)/C(=C\SN)C(=O)CF | -166 ± 4 | 159 ± 4 |  |

* * *

From C#CCC(=S)C(C)(Br)C=C

| product | reaction energy (kJ/mol) | barrier (kJ/mol) | kind |
|---|---|---|---|
| C=CC(C)(Br)c1cccs1 | -219 ± 3 | 160 ± 3 |  |
| C=C[C@](C)(Br)[C@H]1C=C=CS1 | 91 ± 9 | 200 ± 3 |  |
| C#CC=C=S.C/C=C(/C)Br | 88 ± 3 | 265 ± 3 |  |

* * *

From CC(C)SC(=O)C(C)N

| product | reaction energy (kJ/mol) | barrier (kJ/mol) | kind |
|---|---|---|---|
| C=CC.CC(N)C(O)=S | 121 ± 3 | 223 ± 3 | loss of propene |
| CC(C)S.CC=N.[C-]#[O+] | 133 ± 3 | 244 ± 3 |  |
| CC(C)OC(=S)C(C)N | 39 ± 3 | 257 ± 3 | [1,3] shift of a group |
| C=CC.CC(N)C(=O)S | 112 ± 3 | 291 ± 3 | loss of propene |
| C=CC(=O)SC(C)C.N | 70 ± 3 | 291 ± 3 | loss of ammonia |
| CC(C)S.CC1NC1=O | 199 ± 3 | 311 ± 3 |  |

* * *

From CO[C@H]1N[C@@H]1C

| product | reaction energy (kJ/mol) | barrier (kJ/mol) | kind |
|---|---|---|---|
| C[CH-]/[NH+]=C/OC | 126 ± 2 | 180 ± 2 | ring opening |
| CC/N=C/OC | -84 ± 2 | 269 ± 2 |  |
| CC1C=N1.CO | 114 ± 2 | 273 ± 2 | loss of methanol |
| C=CC(N)OC | -44 ± 2 | 294 ± 2 |  |
| C=[O+][CH-]C(C)N | 159 ± 2 | 297 ± 2 |  |
| CNC(C)C=O | -90 ± 2 | 305 ± 2 |  |
| C/C=N/COC | -45 ± 2 | 307 ± 2 |  |
| CC1=CN1.CO | 235 ± 2 | 364 ± 2 | loss of methanol |